Isomers, calculated energies in kcal/mol (gas phase, electronic energies; best shapes found)

isomer,energy
C/C(C=S)=C1\C=CC1=O,0.0
CC(=C=S)C1=CCC1=O,3.0 ± 0.6
C=CC(=C=O)C(C)=C=S,6.7 ± 0.6
CC1=C=CCC(=O)C1=S,18.5 ± 0.6
CC1=C2C(=O)CC2C1=S,25.1 ± 0.6
CC(=C=S)C1=CC=C1O,49.4 ± 0.6
C[C@]12C(=S)OC3=C1[C@H]2C3,73.9 ± 0.6
C=C(C#[S+])C1=CCC1[O-],82.0 ± 2.1

isomer,energy
C/C=C(\C#N)C(O)F,0.0
C[C@H]1O[C@H](F)[C@H]1C#N,9.1 ± 0.6
C=COC(F)C=C=N,37.1 ± 0.6

isomer,energy
O=C1CC(F)=NC1(Br)Br,0.0
O=C1C(Br)=N[C@H](F)[C@H]1Br,2.7 ± 0.6
O=C1C(F)C=NC1(Br)Br,14.7 ± 0.6
O=C(Br)/C(Br)=N\C=C\F,20.4 ± 0.6
O=C=CC(F)N=C(Br)Br,21.3 ± 0.6
O=C1[C@H]2[C@@H](F)N2C1(Br)Br,46.7 ± 0.6
O=C(F)C(Br)(Br)N1C=C1,68.8 ± 0.6

isomer,energy
CC#CCCCC(=O)O,0.0
C=CC(=O)CCCC=O,2.3 ± 0.4
C=C=C1CCCC(O)O1,20.2 ± 0.4
C=C=C(CCC)OC=O,21.1 ± 0.4
C=C=C(O)CCCC=O,28.0 ± 0.4
C=C=C(O)CC/C=C/O,36.7 ± 0.4
C=C=C=CCCC(O)O,38.5 ± 0.4

isomer,energy
C[C@]12CCO[C@@]1(C)CC2,0.0
C[C@@H]1CC[C@@]1(C)CC=O,5.2 ± 0.4
C=C[C@]1(C)CC[C@]1(C)O,13.1 ± 0.4
C=C(C)CCOC(=C)C,13.9 ± 0.4
CC1=CCC1(C)CCO,18.1 ± 0.4
C=C1CCC1(C)CCO,18.6 ± 0.4

isomer,energy
C[C@H]1C(=C=O)CC[C@@H]1F,0.0
C[C@H](F)[C@H]1CCC1=C=O,21.0 ± 0.6
C/C(F)=C/CCC#CO,43.7 ± 0.6

isomer,energy
CC1=NC(C)OCO1,0.0
C=C1NC(C)OCO1,16.8 ± 0.6
C=COCOC(C)=N,20.5 ± 0.6
C=C=NC(C)OCO,34.1 ± 0.6

isomer,energy
Oc1cc(C(F)F)ccn1,0.0
O=c1cc(C(F)F)cc[nH]1,0.0
O=C1CC(C(F)F)=CC=N1,23.9 ± 0.7
O=C1C=C(C(F)F)C[C]N1,52.7 ± 0.7

isomer,energy
C/C=C(C)\C(=C\C)CCN,0.0
C=C/C(C)=C(\CC)CCN,0.2 ± 0.7
CC1=C(CCN)[C@H](C)[C@@H]1C,4.0 ± 0.7

isomer,energy
BCN(C)CN(O)C#N,0.0
CNC[BH2-][N+]1(C#N)CO1,13.9 ± 0.6
CNC[BH2-]N=C=[N+]1CO1,15.3 ± 0.6